Calculated reactions, lowest barriers found (gas phase, no zero-point energy; products apart; closed-shell steps only; ±0.5 kcal/mol)

product, reaction energy, barrier (kcal/mol)

Start: C=C=C=C1CCO1
C=C.C=C=C=C=O	6	55
C#CC#CCCO	-6	72
C=C1C#CCCO1	10	73
C=C=C=C=CCO	2	91